[1,3] hydrogen shift, calculated barrier and reaction energy (electronic energies, gas phase; closed-shell steps only)

barrier, reaction energy in kcal/mol
C=C(O)C(C)(C=S)CN=O | C=C(O)C(C)(C=S)/C=N/O | 61.1 ± 0.7 | -15.5 ± 0.7
CC#CC(=C=C(C)O)C=N | C=C(O)/C=C(\C#CC)C=N | 62.0 ± 0.7 | -17.4 ± 0.7
CC(S)=C(N)N | CC(S)C(=N)N | 55.6 ± 0.4 | -5.5 ± 0.4
N#COCC(N)(S)CO | N#COCC([NH3+])([S-])CO | 30.7 ± 0.6 | 15.7 ± 0.6
CC1CONC(=O)O1 | CC1CON=C(O)O1 | 45.6 ± 0.6 | 7.5 ± 0.6
CC/C=C(\O)C(C)C | CCCC(=O)C(C)C | 61.4 ± 0.3 | -11.0 ± 0.3
CC(=C=O)CCN=S | CC(=C=O)C/C=N/S | 52.0 ± 2.1 | -18.0 ± 2.1
C/N=C(/SC)C1CC(=O)CN1 | C/N=C(/SC)C1CC(O)=CN1 | 80.7 ± 0.8 | 12.8 ± 0.8
CCC(=C=C=S)C(C)=O | C=C(O)C(=C=C=S)CC | 70.6 ± 0.7 | 8.2 ± 0.6
CC1=NC(N)C=CN1 | C=C1NC=CC(N)N1 | 62.5 ± 0.6 | 12.6 ± 0.6
CCCNC(=O)C(C)Cl | CCC[NH2+]/C([O-])=C(/C)Cl | 79.8 ± 0.6 | 41.0 ± 0.6
C=NSC(C)C(C)=C=C(P)S | C=NSC(C)/C(C)=C\C(P)=S | 45.4 ± 0.8 | -12.6 ± 0.8
CC1=NCC(=C=O)C1 | C=C1CC(=C=O)CN1 | 73.3 ± 0.6 | 10.9 ± 0.6